Computed reactions, easiest found (gas phase, electronic energies; relative to separate molecules; products apart, ions in contact; closed-shell steps only; machine-learned potential)

C#C[C@](C)(C#CC)[C@@H](F)Br

| product | barrier (kcal/mol) | reaction energy (kcal/mol) | kind |
|---|---|---|---|
| C=C=C1C(=C)[C@@]1(C)[C@@H](F)Br | 49 ± 1 | +6 ± 1 |  |
| C#C[C@@H](F)[C@@](C)(Br)C#CC | 73 ± 1 | -1 ± 1 |  |
| C#C[C@]1(C)/C(=C\C)[C@]1(F)Br | 78 ± 2 | +7 ± 1 |  |

C1C2SSSN12.CC(=S)C1NP1

| product | barrier (kcal/mol) | reaction energy (kcal/mol) | kind |
|---|---|---|---|
| C=C([S-])C1NP1.CC1N=[S+]SS1 | 47 ± 2 | +17 ± 2 |  |

O=C=C/C=N/OC(=O)F

| product | barrier (kcal/mol) | reaction energy (kcal/mol) | kind |
|---|---|---|---|
| N#CC=C=O.O=C(O)F | 33 ± 1 | -31 ± 1 |  |
| O=C(F)OC(=O)C1C=N1 | 47 ± 1 | -12 ± 1 |  |
| O=C=CC(N=O)C(=O)F | 73 ± 1 | +22 ± 1 | [1,3] shift of a group |

C=C/[NH+]=C(C)\C(F)=[Si-]/C

| product | barrier (kcal/mol) | reaction energy (kcal/mol) | kind |
|---|---|---|---|
| C=C1NC(C)=C(F)[SiH]1C | 28 ± 1 | -38 ± 1 |  |
| CC1=[NH+]C(C)C[Si-]=C1F | 49 ± 1 | -20 ± 1 |  |
| CC=[N+]=C(C)/C(F)=[Si-]\C | 70 ± 1 | +2 ± 1 | [1,3] hydrogen shift |

FC1NC=C1Cl

| product | barrier (kcal/mol) | reaction energy (kcal/mol) | kind |
|---|---|---|---|
| N=C/C(Cl)=C/F | 32 ± 1 | -17 ± 1 | ring opening |
| ClC1=CN=C1.F | 68 ± 1 | +40 ± 1 | loss of hydrogen fluoride |
| F[C@H]1N2C[C@]12Cl | 72 ± 1 | +14 ± 1 |  |

C[BH2-]N(C#[S+])CCF

| product | barrier (kcal/mol) | reaction energy (kcal/mol) | kind |
|---|---|---|---|
| CBN(C=S)CCF | 11 ± 1 | -38 ± 1 | [1,3] hydrogen shift |
| BN(CCF)C(C)=S | 25 ± 1 | -28 ± 1 | [1,3] shift of a group |
| C=CF.C[BH2-]N=C=[SH+] | 48 ± 1 | +26 ± 1 |  |
| C/[BH-]=N/C#[S+].CCF | 58 ± 1 | -33 ± 1 |  |
| C=CN([BH2-]C)C#[S+].F | 68 ± 1 | +13 ± 1 | loss of hydrogen fluoride |

C#CC(CC)C(=O)Br

| product | barrier (kcal/mol) | reaction energy (kcal/mol) | kind |
|---|---|---|---|
| Br.C#CC(=C=O)CC | 42 ± 1 | +26 ± 1 | loss of hydrogen bromide |
| C=C.C=C=CC(=O)Br | 56 ± 1 | +23 ± 1 | loss of ethylene |
| CCc1ccoc1Br | 68 ± 1 | -21 ± 1 |  |
| CCC=C=CC(=O)Br | 69 ± 1 | -6 ± 1 | [1,3] shift of a group |
| C#C/C(CC)=C(/O)Br | 74 ± 1 | +13 ± 1 | [1,3] hydrogen shift |
| CCC1=C=COC1Br | 75 ± 1 | +46 ± 1 |  |

C=C1C[SiH2]C(=C)N1

| product | barrier (kcal/mol) | reaction energy (kcal/mol) | kind |
|---|---|---|---|
| C=C1N=C(C)C[SiH2]1 | 62 ± 1 | -6 ± 1 | [1,3] hydrogen shift |
| C#C[SiH2]CC(C)=N | 75 ± 1 | +15 ± 1 |  |
| C=C1CCC(=[SiH2])N1 | 91 ± 1 | +24 ± 1 | [3,3] sigmatropic shift |